Calculated barriers (gas phase, electronic energies; relative to the pair in contact; from a machine-learned potential)

Reactant: C=Cc1cccs1.[NH4+]
Product: C/C=C1\C=CC=[S+]1.N
Barrier: 0.70 ± 0.03 eV

Reactant: C=Cc1cccs1.[NH4+]
Product: C=CC1=[S+]C=CC1.N
Barrier: 0.81 ± 0.03 eV

---

Reactant: C=CC1CC1.[NH4+]
Product: C[CH+]C1CC1.N
Barrier: 0.69 ± 0.02 eV

Reactant: C=CC1CC1.[NH4+]
Product: C=CCCC[NH3+]
Barrier: 1.73 ± 0.02 eV

---

Reactant: C=Cc1ccc([N+](=O)[O-])cc1.[CH2-]C#N
Product: C=CC1(CC#N)C=CC(=[N+]([O-])[O-])C=C1
Barrier: 0.20 ± 0.04 eV

Reactant: C=Cc1ccc([N+](=O)[O-])cc1.[CH2-]C#N
Product: C=CC1=CC(CC#N)C(=[N+]([O-])[O-])C=C1
Barrier: 0.21 ± 0.04 eV